Retro-[4+2] cycloaddition, calculated (electronic energies, gas phase; products apart; closed-shell steps only; from a machine-learned potential, ±0.7 kcal/mol)

reaction energy, barrier in kcal/mol
- C#C[C@H]1S[C@@H]2N=C[C@@]1(Cl)CO2 → C#CC=S.ClC1=CN=COC1: +29, 40
- C=CC1C=CNCN1N → C=C/C=C/C=N.C=NN: +19, 42
- NC(=O)C1=C=CCCS1 → C#CC(=S)C(N)=O.C=C: +29, 47
- CC1OCON=C1C#CO → C/C=C(\C#CO)N=O.C=O: +35, 48
- CS[C@H]1CN=C(C)S[C@H]1C → C/C=C\SC.C=NC(C)=S: +43, 56
- O/C=C1/C=CCCC1 → C=C.C=CC=C=CO: +64, 83